Isomers by computed energy, kcal/mol (gas phase, electronic energies; best shapes found; ±0.7 kcal/mol)

isomer,energy
CN1CC(=N)CC(=O)N1,0.0
C=C(N)CN(C)N=C=O,17.3
C=C1C[NH+](C)N=C([O-])N1,18.7
C=C(N)/C=[N+](C)\N=C\[O-],30.6

isomer,energy
CC(=O)[C@@]1(NC=S)C[C@H]1C,0.0
CC(=O)C(=N)CC(C)C=S,1.2
C[C@@H]1C[C@@]12N=CS[C@@]2(C)O,2.6
C/C=C\C(NC=S)=C(\C)O,3.2
C=C(O)[C@@]1(NC=S)C[C@H]1C,13.9